Easiest reactions found, calculated (gas phase, electronic energies; products apart; ±1.8 kJ/mol)

COCCC=S
* COC/C=C\S, barrier 224 kJ/mol; ΔE = 5 kJ/mol  ([1,3] hydrogen shift)
* C=COC.C=S, barrier 232 kJ/mol; ΔE = 104 kJ/mol
* C=CC=S.CO, barrier 241 kJ/mol; ΔE = 52 kJ/mol  (loss of methanol)
* SC1CCOC1, barrier 256 kJ/mol; ΔE = -70 kJ/mol
* C=CSC.C=O, barrier 364 kJ/mol; ΔE = 43 kJ/mol  (loss of formaldehyde)